Easiest reactions found, calculated (gas phase, electronic energies; relative to separate molecules; ±0.02 eV)

Reactant: C=CO.CC(=O)C#N
Product: CC(O)(C#N)CC=O
Reaction energy: -1.11 eV
Barrier: 0.62 eV

Reactant: C=CO.CC(=O)C#N
Product: CC(=O)C(=N)CC=O
Reaction energy: -0.95 eV
Barrier: 0.79 eV

Reactant: C=CO.CC(=O)C#N
Product: CC(=O)/C=N/CC=O
Reaction energy: -0.58 eV
Barrier: 1.70 eV

Reactant: C=CO.CC(=O)C#N
Product: CC1=C=NCC(O)O1
Reaction energy: 1.25 eV
Barrier: 2.22 eV

Reactant: C=CO.CC(=O)C#N
Product: C=COC(=N)C(C)=O
Reaction energy: -0.48 eV
Barrier: 2.33 eV

Reactant: C=CO.CC(=O)C#N
Product: CC1=C=NC(O)CO1
Reaction energy: 1.34 eV
Barrier: 2.41 eV

Reactant: C=CO.CC(=O)C#N
Product: CC(=O)C(O)CC#N
Reaction energy: -1.40 eV
Barrier: 2.43 eV